Computed reactions, easiest found (electronic energies, gas phase; products apart; closed-shell steps only)

reactant: C[C@@H]1CN1[C@H](N)[C@](C)(N)O
product: CC(=O)[C@@H](N)N1C[C@H]1C.N
barrier: 175 ± 3 kJ/mol
reaction energy: 48 ± 3 kJ/mol

reactant: C[C@@H]1CN1[C@H](N)[C@](C)(N)O
product: C.C[C@@H]1CN1[C@H](N)C(=N)O
barrier: 427 ± 3 kJ/mol
reaction energy: 48 ± 3 kJ/mol

reactant: C#C/C(C=N)=N/OCC
product: C#CC(=N)C=N.CC=O
barrier: 259 ± 9 kJ/mol
reaction energy: -80 ± 3 kJ/mol

reactant: C#C/C(C=N)=N/OCC
product: C#CC(C=N)N=O.C=C
barrier: 274 ± 3 kJ/mol
reaction energy: 168 ± 3 kJ/mol

reactant: C#C/C(C=N)=N/OCC
product: C#C/C(C=N)=N/O.C=C
barrier: 297 ± 3 kJ/mol
reaction energy: 90 ± 3 kJ/mol

reactant: CC(=O)n1c(F)coc1=N
product: C/C(O)=N\C(F)=C/OC#N
barrier: 152 ± 3 kJ/mol
reaction energy: 103 ± 3 kJ/mol

reactant: CC(=O)n1c(F)coc1=N
product: CC(=O)N(C#N)/C(F)=C\O
barrier: 242 ± 3 kJ/mol
reaction energy: 43 ± 3 kJ/mol

reactant: CC(=O)n1c(F)coc1=N
product: C=C=O.N=C1N=C(F)CO1
barrier: 256 ± 3 kJ/mol
reaction energy: 92 ± 3 kJ/mol

reactant: CC(=O)n1c(F)coc1=N
product: C=C(O)n1c(F)coc1=N
barrier: 292 ± 3 kJ/mol
reaction energy: 62 ± 3 kJ/mol

reactant: CC(=O)n1c(F)coc1=N
product: C=C=O.N=c1[nH]c(F)co1
barrier: 295 ± 3 kJ/mol
reaction energy: 146 ± 3 kJ/mol

reactant: C/C(=N/O)B(O)O
product: CC#N.OB(O)O
barrier: 123 ± 2 kJ/mol
reaction energy: -185 ± 2 kJ/mol

reactant: C/C(=N/O)B(O)O
product: CC([NH+]=O)=[B-](O)O
barrier: 216 ± 2 kJ/mol
reaction energy: 16 ± 2 kJ/mol

reactant: C/C(=N/O)B(O)O
product: C=C(NO)B(O)O
barrier: 285 ± 2 kJ/mol
reaction energy: 63 ± 2 kJ/mol

reactant: C/C(=N/O)B(O)O
product: CC(N=O)B(O)O
barrier: 289 ± 2 kJ/mol
reaction energy: 80 ± 2 kJ/mol

reactant: CC#C/C(CBr)=N/O
product: Br.C=C(C#CC)N=O
barrier: 187 ± 3 kJ/mol
reaction energy: 134 ± 2 kJ/mol

reactant: CC#C/C(CBr)=N/O
product: CC#C/C(CBr)=[NH+]/[O-]
barrier: 229 ± 2 kJ/mol
reaction energy: 27 ± 2 kJ/mol

reactant: CC#C/C(CBr)=N/O
product: C=C=C=C(CBr)NO
barrier: 284 ± 2 kJ/mol
reaction energy: 89 ± 2 kJ/mol

reactant: C=CCC/C(CO)=N/O
product: C=CCCC(=C)N=O.O
barrier: 213 ± 3 kJ/mol
reaction energy: 104 ± 3 kJ/mol

reactant: C=CCC/C(CO)=N/O
product: C=CCN(O)C(=C)CO
barrier: 214 ± 3 kJ/mol
reaction energy: 75 ± 3 kJ/mol

reactant: C=CCC/C(CO)=N/O
product: OCC1CC=CCN1O
barrier: 286 ± 3 kJ/mol
reaction energy: -14 ± 3 kJ/mol

reactant: C=CCC/C(CO)=N/O
product: C=CCC/C=N/O.C=O
barrier: 405 ± 3 kJ/mol
reaction energy: 92 ± 3 kJ/mol

reactant: CC(=O)N/C(CB(O)O)=N/O
product: C/C(O)=N\C(CB(O)O)=N\O
barrier: 173 ± 3 kJ/mol
reaction energy: 36 ± 3 kJ/mol

reactant: CC(=O)N/C(CB(O)O)=N/O
product: C=C([O-])/[NH+]=C(/CB(O)O)NO
barrier: 198 ± 3 kJ/mol
reaction energy: 158 ± 3 kJ/mol

reactant: CC(=O)N/C(CB(O)O)=N/O
product: CC(=O)N/C(C)=N/OB(O)O
barrier: 282 ± 3 kJ/mol
reaction energy: -90 ± 3 kJ/mol

reactant: CC(=O)N/C(CB(O)O)=N/O
product: C.O=C=N/C(CB(O)O)=N/O
barrier: 355 ± 3 kJ/mol
reaction energy: 66 ± 3 kJ/mol

reactant: CC(=O)N/C(CB(O)O)=N/O
product: CB(O)O.CC(=O)N=C=NO
barrier: 429 ± 3 kJ/mol
reaction energy: 202 ± 3 kJ/mol

reactant: O/N=C(\Br)Cc1ccco1
product: Br.[O-][N+]#CCc1ccco1
barrier: 147 ± 3 kJ/mol
reaction energy: 122 ± 3 kJ/mol

reactant: CN(C)/C(CC1CO1)=N/O
product: C[N+](C)=C(CC1CO1)N[O-]
barrier: 229 ± 3 kJ/mol
reaction energy: 58 ± 3 kJ/mol

reactant: CN(C)/C(CC1CO1)=N/O
product: CN(C)C(/C=C/CO)=N/O
barrier: 243 ± 3 kJ/mol
reaction energy: -47 ± 3 kJ/mol

reactant: CN(C)/C(CC1CO1)=N/O
product: CC1CO1.C[N+](C)=C=N[O-]
barrier: 325 ± 3 kJ/mol
reaction energy: 183 ± 3 kJ/mol

reactant: CN(C)/C(CC1CO1)=N/O
product: C1CO1.C=C(N=O)N(C)C
barrier: 344 ± 3 kJ/mol
reaction energy: 191 ± 3 kJ/mol

reactant: O/N=C/CB(O)O
product: N#CCB(O)O.O
barrier: 272 ± 2 kJ/mol
reaction energy: -132 ± 2 kJ/mol

reactant: O/N=C/CB(O)O
product: ON/C=C\B(O)O
barrier: 297 ± 2 kJ/mol
reaction energy: 50 ± 2 kJ/mol

reactant: O/N=C/CB(O)O
product: C/C=N/O.O=BO
barrier: 324 ± 2 kJ/mol
reaction energy: 121 ± 2 kJ/mol

reactant: C#CC/C(CC)=N/O
product: C=C1CC1(CC)N=O
barrier: 264 ± 3 kJ/mol
reaction energy: 77 ± 2 kJ/mol

reactant: O/N=C(\[SiH3])Cc1ccccc1
product: N#CCc1ccccc1.O[SiH3]
barrier: 117 ± 3 kJ/mol
reaction energy: -212 ± 3 kJ/mol

reactant: O/N=C(\[SiH3])Cc1ccccc1
product: [O-]/[NH+]=C(\[SiH3])Cc1ccccc1
barrier: 230 ± 3 kJ/mol
reaction energy: 36 ± 3 kJ/mol

reactant: O/N=C(\[SiH3])Cc1ccccc1
product: O/N=C1/CC2=CC(C=CC2)[SiH2]1
barrier: 294 ± 3 kJ/mol
reaction energy: 194 ± 3 kJ/mol

reactant: O/N=C(\[SiH3])Cc1ccccc1
product: O=NC([SiH3])Cc1ccccc1
barrier: 298 ± 3 kJ/mol
reaction energy: 70 ± 3 kJ/mol

reactant: O/N=C(\[SiH3])Cc1ccccc1
product: O=N[C@@]1([SiH3])C[C@]12C=CC=CC2
barrier: 320 ± 3 kJ/mol
reaction energy: 223 ± 3 kJ/mol